Loss of water: 6 computed examples (gas phase, no zero-point energy; products apart; closed-shell steps only; machine-learned potential, ±1.8 kJ/mol)

(reaction energy; kJ/mol)
NC1=CC1(O)O | N=C1C=C1O.O | 68
C[C@@H]1CO[C@@](C)(O)C1 | CC1=CC(C)CO1.O | 75
CCCP1NOCN1O | CCCP1N=CON1.O | -161
CCC(O)CC1CC1 | C/C=C/CC1CC1.O | 56
C#CC1=C[C@@H](OC)[C@]1(C)O | C#CC1=C(C)C(OC)=C1.O | 168
C[C@@H](Cl)[C@](C)(O)CF | C/C(=C\F)C(C)Cl.O | 64